Isomers by computed energy, kJ/mol (gas phase, no zero-point energy; best shapes found; machine-learned potential, ±3 kJ/mol)

C[C@]1(C#CF)CC=C[C@@H]1N < C[C@]1(C#CF)CC=[C-][C@@H]1[NH3+] < C[C@]1(C#CF)C[C@H]2[CH-][C@@H]1[NH2+]2
0, 300, 340